Computed reactions and their energies (gas phase, electronic energies; products apart; closed-shell steps only; machine-learned potential, ±0.4 kcal/mol)

Reactions of NO/C=C\NC1CCS1
→ C=C.NO/C=C\NC=S: ΔE = 11.9 kcal/mol  (retro-[2+2] cycloaddition)

Reactions of N[C@]12N[C@H]1CO2
→ N=C1OCC1N: ΔE = -27.6 kcal/mol
→ NC1=NC1CO: ΔE = -12.4 kcal/mol
→ N=C1NC1CO: ΔE = -6.4 kcal/mol